Calculated reactions, lowest barriers found (gas phase, electronic energies; relative to the pair in contact; products in contact; closed-shell steps only)

**[Br-].c1ccc(C2CC2)nc1**
→ [CH2-]C(CBr)c1ccccn1: energy change 68.0 ± 0.8 kcal/mol, barrier 77.2 ± 2.2 kcal/mol

**[OH-].c1ccc(C2CCC2)nc1**
→ C1=CC=C[N-]C=1C1CCC1.O: energy change 6.6 ± 0.8 kcal/mol, barrier 7.5 ± 0.8 kcal/mol  (hydrogen transfer between molecules)
→ C1=C[N-]C(=C2CCC2)C=C1.O: energy change -4.0 ± 0.8 kcal/mol, barrier 11.4 ± 0.8 kcal/mol  (hydrogen transfer between molecules)
→ [CH2-]CC(CO)c1ccccn1: energy change 21.9 ± 0.8 kcal/mol, barrier 53.0 ± 0.8 kcal/mol
→ OCCC/C=C1/C=CC=C[N-]1: energy change -15.2 ± 0.8 kcal/mol, barrier 58.7 ± 0.8 kcal/mol
→ CCC(C[O-])c1ccccn1: energy change -13.1 ± 0.8 kcal/mol, barrier 75.0 ± 0.8 kcal/mol
→ [CH2-]C(CCO)c1ccccn1: energy change 13.3 ± 0.8 kcal/mol, barrier 81.0 ± 0.8 kcal/mol

**FCc1ccccn1.[Cl-]**
→ ClCc1ccccn1.[F-]: energy change 20.8 ± 0.6 kcal/mol, barrier 31.9 ± 0.6 kcal/mol  (substitution at carbon)
→ C=C1N=CC=CC1Cl.[F-]: energy change 49.9 ± 0.6 kcal/mol, barrier 61.5 ± 0.6 kcal/mol
→ FC/C=C1/C=CC=N1.[Cl-]: energy change 24.6 ± 0.6 kcal/mol, barrier 122.6 ± 2.1 kcal/mol

**COc1ccccn1.C[S-]**
→ CSC.[O-]c1ccccn1: energy change -22.0 ± 0.7 kcal/mol, barrier 14.9 ± 0.7 kcal/mol  (substitution at carbon)
→ CSc1ccccn1.C[O-]: energy change 13.7 ± 0.7 kcal/mol, barrier 27.0 ± 0.7 kcal/mol  (substitution at carbon)
→ CO[C@@H]1C=C[C@@H](C[S-])C=N1: energy change 12.6 ± 0.7 kcal/mol, barrier 48.1 ± 0.8 kcal/mol  (addition)
→ CS[C@@H]1C=CN=C([O-])[C@H]1C: energy change -18.4 ± 0.7 kcal/mol, barrier 57.6 ± 2.1 kcal/mol
→ CO/[C-]=C/C=C\C#N.CS: energy change 57.9 ± 0.7 kcal/mol, barrier 84.5 ± 0.7 kcal/mol